Calculated relative energies of isomers, kJ/mol (gas phase, electronic energies; best shapes found; ±2 kJ/mol)

| isomer | energy |
|---|---|
| OC[C@H]1O[C@@H]1c1ccco1 | 0 |
| OOC/C=C/c1ccco1 | 192 |
| c1coc(CC2COO2)c1 | 225 |

| isomer | energy |
|---|---|
| CN(C=N)CCl | 0 |
| C/N=C/NCCl | 10 |
| CN/C=N/CCl | 10 |
| C=NC(Cl)NC | 50 |
| CNC/N=C/Cl | 57 |

| isomer | energy |
|---|---|
| CCC/C=C1/CC=NN1 | 0 |
| CCC[C@H]1N=N[C@@H]2C[C@H]12 | 48 |
| CCC[C@H]1[C@@H]2CC=NN21 | 59 |
| CCC/C=C/C=C/N=N | 70 |
| CCC/C=C/CC=[N+]=[N-] | 82 |

| isomer | energy |
|---|---|
| COC1C=CC(=S)C1 | 0 |
| C=CC1C=C(S)CO1 | 35 |
| C=CC(C=C=S)OC | 123 |
| CO[C@H]1[C@@H]2CC(=S)[C@@H]21 | 141 |